Easiest reactions found, calculated (electronic energies, gas phase; products apart; from a machine-learned potential, ±2 kJ/mol)

Reactant: C/C(O)=N\P(C)C(C)[SiH3]
Product: CC(=O)NP(C)C(C)[SiH3]
Barrier: 150 kJ/mol
Reaction energy: -40 kJ/mol

Reactant: C/C(O)=N\P(C)C(C)[SiH3]
Product: C.CC([SiH3])P(C)N=C=O
Barrier: 341 kJ/mol
Reaction energy: -6 kJ/mol

Reactant: C/C(O)=N\P(C)C(C)[SiH3]
Product: C.C=C(O)/N=P/C(C)[SiH3]
Barrier: 364 kJ/mol
Reaction energy: 157 kJ/mol

Reactant: CC1C(S)=C1C=O
Product: CC1C(=S)/C1=C\O
Barrier: 63 kJ/mol
Reaction energy: -8 kJ/mol

Reactant: CC1C(S)=C1C=O
Product: C=CC(S)=C=CO
Barrier: 163 kJ/mol
Reaction energy: -24 kJ/mol

Reactant: CC1C(S)=C1C=O
Product: CC1=C(S)C/1=C/O
Barrier: 248 kJ/mol
Reaction energy: 63 kJ/mol

Reactant: CC1C(S)=C1C=O
Product: C.O=CC1=CC1=S
Barrier: 313 kJ/mol
Reaction energy: 76 kJ/mol